Addition, calculated (gas phase, electronic energies; relative to separate molecules; closed-shell steps only; from a machine-learned potential)

(barrier; kcal/mol)
- C=C(N)P(C)C.C=NCSCN → CP(C)C(C)(N)C/N=C\SCN: 30.1 ± 0.8
- C=P.COC(=O)/C=C/N(C)C → C=PO/C(=C\CN(C)C)OC: 38.1 ± 0.8
- CCCC=C=S.O=C1[C@@H]2[C@@H](S)[C@H]12 → CC/C=C/C(=S)[C@]1(O)[C@@H]2[C@@H](S)[C@@H]21: 40.7 ± 0.8
- C=P.COC(=O)/C=C/OC(C)=O → COC(=C=COC(C)=O)OPC: 42.2 ± 0.8
- CN.COC(=O)/C=C/C1CO1 → CN[C@@H](/C=C(/O)OC)[C@@H]1CO1: 52.9 ± 0.8
- C=COC.COC(=O)/C=C/C(C)C → C=C(OC)C(/C=C(\O)OC)C(C)C: 54.2 ± 0.6
- CC#C/C=C/C(=O)OC.c1ccncc1 → CC=C=CC(C(=O)OC)c1ccncc1: 60.9 ± 1.1
- C=CC(=O)OC.c1ccncc1 → C=CC(=O)OCC1C=CCC=N1: 71.3 ± 0.9
- C=COC.COC(=O)/C=C/P(C)C → CO/C=C\O/C(=C\CP(C)C)OC: 73.0 ± 0.9
- C=CC(=O)OC.Nc1ccccc1 → CO/C(O)=C\Cc1cccc(N)c1: 84.9 ± 0.9